Isomers, calculated energies in kcal/mol (electronic energies, gas phase; best shapes found; machine-learned potential)

C=C1CSC(F)=C1Br  0.0
C=C(CF)C(Br)=C=S  20.1 ± 0.6
FC(=S)C#CCCBr  23.1 ± 0.6
FC(=S)C(Br)=C1CC1  27.0 ± 0.6
FC1=C(Br)C2(CC2)S1  29.4 ± 0.6
F/C(S)=C(\Br)C1=CC1  51.1 ± 0.6

---

C/C=C/C=S  0.0
CCC=C=S  6.8 ± 0.3
CCC1=CS1  32.6 ± 0.4
CC1C=C1S  35.8 ± 0.3
C/C=C/[C]S  47.9 ± 0.3

---

CCC1=C(S)C(=O)CC1C  0.0
CC[C@@H]1C(=S)C(O)=C[C@H]1C  7.0 ± 0.7
CC[C@@H]1C(=S)C(=O)C[C@H]1C  12.0 ± 0.7
CC/C=C(\C)CC(=O)C=S  32.2 ± 0.7

---

C=C(OCCl)C(C)(C)O  0.0
CC1(C)OC1(C)OCCl  6.0 ± 0.6
CC(C)=C(CO)OCCl  7.0 ± 0.6